Computed reactions, easiest found (electronic energies, gas phase; products apart; closed-shell steps only; machine-learned potential)

reactant: C/C=C(/C)C(C)(C)N(C)N
product: C=NC(C)(C)/C(C)=C\C.N
barrier: 67.7 ± 2.1 kcal/mol
reaction energy: -8.8 ± 0.7 kcal/mol